[R]C(C)(C)[OH2+] (loss of methane): computed barriers for 5 substituents R (gas phase, no zero-point energy; products in contact; closed-shell steps only; lowest routes found)

R = ethyl: CCC(C)(C)[OH2+] → C.CCC(C)=[OH+]

R,barrier / kcal/mol,reaction energy / kcal/mol
methyl,54.9 ± 0.2,+4.3 ± 0.2
cyclopropyl,56.4 ± 0.3,-1.2 ± 0.3
isopropenyl,54.9 ± 0.3,-1.9 ± 0.3
ethyl,54.4 ± 0.2,+3.2 ± 0.2
4-(trifluoromethyl)phenyl,56.0 ± 1.0,-2.4 ± 1.0